Isomers by computed energy, kcal/mol (electronic energies, gas phase; best shapes found; machine-learned potential, ±0.8 kcal/mol)

isomer,energy
C=CCC(=O)CC(=O)ON=O,0.0
C=CCC1(ON=O)CC(=O)O1,5.2
O=C1CC(=O)N2OCC(C1)O2,6.0
C=CCC(=O)CC(=O)[N+](=O)[O-],12.0
C=C/C=C1\CC(=O)[N+]([O-])(O)O1,57.2

---

isomer,energy
C#CC(C)C(=P)/C=C/CC,0.0
C#CC(C)C1=[PH]=C1CCC,12.5
C#CC(C)C(P)=C=CCC,13.7